Computed reactant, transition state and product (electronic energies, gas phase; ±0.6 kcal/mol)

S=CC#CN1CNCO1 → O=CNCN=C=CC=S

15
reactant, positions in Å
S -0.91 0.57 4.44
C 0.14 -0.20 3.46
C 0.32 0.10 2.10
C 0.49 0.34 0.92
N 0.69 0.72 -0.35
C -0.51 1.05 -1.12
N -0.99 -0.22 -1.61
C 0.24 -0.90 -1.95
O 1.30 -0.32 -1.12
H 0.76 -1.00 3.85
H -0.21 1.68 -1.96
H -1.24 1.56 -0.50
H -1.45 -0.71 -0.86
H 0.17 -1.97 -1.75
H 0.53 -0.71 -2.98

15
transition state, 33.4 kcal/mol above the reactant
S -0.52 -0.38 4.33
C -0.03 -1.00 2.90
C 0.15 -0.19 1.78
C 0.24 0.74 0.94
N 0.41 1.53 -0.01
C -0.48 1.42 -1.19
N -0.72 0.05 -1.56
C 0.48 -0.74 -1.39
O 1.58 -0.04 -1.59
H 0.14 -2.07 2.78
H 0.04 1.94 -1.99
H -1.42 1.92 -0.96
H -1.51 -0.36 -1.06
H 0.52 -1.18 -0.35
H 0.47 -1.63 -2.04

15
product, -71.2 kcal/mol relative to the reactant
S -1.65 -0.84 2.47
C -0.05 -1.21 2.47
C 0.97 -0.60 1.67
C 0.67 0.48 0.95
N 0.35 1.50 0.39
C -0.35 1.57 -0.89
N -0.86 0.32 -1.35
C -0.05 -0.56 -2.02
O 1.06 -0.28 -2.41
H 0.30 -2.01 3.13
H 0.36 1.95 -1.63
H -1.16 2.28 -0.76
H -1.67 -0.06 -0.88
H 1.97 -1.01 1.63
H -0.53 -1.53 -2.19

Changing bonds at start, saddle and product (Å; atoms numbered as listed): N5–O9 1.43, 2.51, 3.39; C8–H14 1.09, 1.13, 4.20; C3–H14 4.37, 2.38, 1.08


C=C=C(C)/C=N\C → C=C/C(C)=C\N=C ([1,5] hydrogen shift)

16
reactant, positions in Å
C -1.72 -1.29 -0.77
C -0.98 -0.27 -0.42
C -0.24 0.76 -0.10
C -0.86 2.09 0.26
C 1.24 0.74 -0.17
N 2.06 -0.19 0.11
C 1.58 -1.47 0.59
H -2.02 -1.44 -1.80
H -2.04 -2.02 -0.04
H -0.54 2.40 1.25
H -0.53 2.86 -0.44
H -1.94 2.04 0.24
H 1.68 1.68 -0.49
H 1.41 -2.14 -0.26
H 2.35 -1.92 1.21
H 0.65 -1.40 1.15

16
transition state, 25.4 kcal/mol above the reactant
C -1.71 -1.27 0.11
C -0.61 -0.53 0.21
C -0.06 0.68 -0.16
C -0.91 1.93 -0.10
C 1.34 0.82 -0.27
N 2.20 -0.11 0.10
C 1.70 -1.38 0.20
H -2.42 -1.09 -0.69
H -1.91 -2.09 0.78
H -1.26 2.11 0.91
H -0.33 2.79 -0.42
H -1.78 1.83 -0.75
H 1.75 1.81 -0.44
H 1.32 -1.83 -0.71
H 2.29 -2.05 0.82
H 0.50 -1.19 0.73

16
product, -14.5 kcal/mol relative to the reactant
C -1.98 -0.85 0.63
C -0.66 -0.61 0.61
C -0.04 0.56 -0.01
C -0.93 1.66 -0.51
C 1.30 0.71 -0.08
N 2.27 -0.19 0.40
C 2.31 -1.35 -0.11
H -2.69 -0.18 0.15
H -2.37 -1.72 1.13
H -1.58 2.02 0.29
H -0.35 2.49 -0.89
H -1.58 1.30 -1.31
H 1.72 1.64 -0.45
H 1.65 -1.67 -0.92
H 3.03 -2.07 0.28
H -0.00 -1.31 1.10

Bond lengths, start to saddle to product (Å; atoms in order): C7–H16 1.09, 1.32, 2.61; C2–H16 2.53, 1.40, 1.08